Calculated relative energies of isomers, kcal/mol (gas phase, electronic energies; best shapes found; ±0.5 kcal/mol)

| isomer | energy |
|---|---|
| CCP[C@H]1CO[C@@H](N)CS1 | 0 |
| CCPC(COC=N)SC | 8 |
| CCPC(CO)SCC=N | 12 |

| isomer | energy |
|---|---|
| C/C(=C\S)CNN | 0 |
| CC(C=S)CNN | 2 |
| CC1(CS)CNN1 | 6 |
| C/C(=C\[S-])C[NH2+]N | 32 |